Isomers by computed energy, kJ/mol (electronic energies, gas phase; best shapes found; ±3 kJ/mol)

| isomer | energy |
|---|---|
| NC1(S)CCSC1 | 0 |
| NC1(CS)CCS1 | 45 |
| CCSC(=N)CS | 46 |
| N=C(CS)CCS | 53 |
| N/C(=C/S)CCS | 62 |

| isomer | energy |
|---|---|
| C/C=C1/C(=N)C[SiH2]C1C | 0 |
| C[C@H]1CC2=C1[C@@H](C)[SiH2]N2 | 25 |
| CC(C)[C@@]1(C#N)[SiH2][C@@H]1C | 52 |
| C[C@H]1CC(=N)[C@@]12[SiH2][C@@H]2C | 143 |
| C[C@H]1C=C(N)[C@@]12[SiH2][C@@H]2C | 180 |

| isomer | energy |
|---|---|
| CNSCCC(=O)S | 0 |
| CNSCCC(O)=S | 11 |
| CNSC/C=C(/O)S | 71 |

| isomer | energy |
|---|---|
| C/C=C/C(=O)O[C@@H](O)[C@@H](C)S | 0 |
| C/C=C/[C@]1(O)O[C@@H](O)[C@@H](C)S1 | 35 |
| C/C=C/C(O)(OC=O)SCC | 46 |
| C/C=C/C(O)(O)SC(C)C=O | 71 |

| isomer | energy |
|---|---|
| OCC(F)=C=C=NO | 0 |
| O=NC=C=C(F)CO | 18 |
| ONC#CC1(F)CO1 | 60 |

| isomer | energy |
|---|---|
| C=C(N)C(C)C(=O)OC | 0 |
| CO[C@H]1OCC(=N)[C@H]1C | 70 |
| COC1OCC(N)=C1C | 73 |
| COC(OC)C(C)C#N | 84 |
| CCC(OC)OCC#N | 89 |
| CO/C=C(/C)C(=N)CO | 114 |
| C=CC(OC)OCC=N | 185 |